Computed reactions, easiest found (gas phase, electronic energies; reactants and products apart; closed-shell steps only)

CSC(C)CS.NC#CCCCl
- CSC(C)CS.N=C=CCCCl: barrier 27.1 ± 0.8 kcal/mol, energy change -10.8 ± 0.8 kcal/mol
- CS[C@H](C)CS[C@@H]([C]N)CCCl: barrier 31.5 ± 0.8 kcal/mol, energy change -6.9 ± 0.8 kcal/mol
- CSC(C)CS/C(N)=C\CCCl: barrier 54.8 ± 2.2 kcal/mol, energy change -40.2 ± 0.8 kcal/mol
- CS[C@H](CS)C[C@@H]([C]N)CCCl: barrier 62.6 ± 2.2 kcal/mol, energy change -5.1 ± 0.8 kcal/mol


CC/C(=N\O)NC
- CC/C(=N\C)NO: barrier 49.2 ± 0.5 kcal/mol, energy change 7.5 ± 0.5 kcal/mol
- CCC(=N)N(C)O: barrier 77.2 ± 0.5 kcal/mol, energy change 3.7 ± 0.5 kcal/mol
- C.C=C(N=O)NC: barrier 83.6 ± 0.5 kcal/mol, energy change 34.2 ± 0.5 kcal/mol
- CCC(N=O)NC: barrier 85.7 ± 2.1 kcal/mol, energy change 21.8 ± 0.5 kcal/mol
- CC.CN=C=NO: barrier 104.4 ± 0.5 kcal/mol, energy change 36.1 ± 0.5 kcal/mol


N#CC1=CCO1
- C=CC(=O)C#N: barrier 28.1 ± 0.5 kcal/mol, energy change -25.8 ± 0.4 kcal/mol
- N#C[C-]1CC=[O+]1: barrier 58.4 ± 0.4 kcal/mol, energy change 39.7 ± 0.5 kcal/mol
- C#CC#N.C=O: barrier 70.0 ± 0.5 kcal/mol, energy change 19.0 ± 0.4 kcal/mol
- N=C=C1C=CO1: barrier 102.4 ± 0.7 kcal/mol, energy change 31.8 ± 0.4 kcal/mol


CC1=C(CCCCN)C1
- C=CCCC1=C(C)C1.N: barrier 74.6 ± 0.6 kcal/mol, energy change 13.9 ± 0.6 kcal/mol
- C[C@]12C[C@@H]1CCCCN2: barrier 90.8 ± 0.6 kcal/mol, energy change -19.9 ± 0.6 kcal/mol


CSCN1CCN1C
- C=NC.C=NCSC: barrier 41.8 ± 2.1 kcal/mol, energy change -3.3 ± 0.6 kcal/mol
- C=NCCNCSC: barrier 71.0 ± 0.6 kcal/mol, energy change -24.6 ± 0.6 kcal/mol


N=C1SC12NC2=O
- N=C1SC(=O)C1=N: barrier 21.1 ± 0.5 kcal/mol, energy change -42.7 ± 0.5 kcal/mol
- N=C1C(=O)NC1=S: barrier 23.1 ± 0.6 kcal/mol, energy change -44.5 ± 0.5 kcal/mol
- N=C([S-])C(=N)C#[O+]: barrier 29.4 ± 0.6 kcal/mol, energy change 10.0 ± 0.5 kcal/mol
- O=C1NC1=S.[C-]#[NH+]: barrier 32.6 ± 0.5 kcal/mol, energy change 12.3 ± 0.5 kcal/mol